Isomers by computed energy, kcal/mol (gas phase, no zero-point energy; best shapes found; from a machine-learned potential, ±0.6 kcal/mol)

isomer,energy
N/C(C=O)=C(/C=O)N=O,0.0
NC(=C=O)C1=NOCO1,4.3
NC(=C=O)C1(N=O)CO1,46.1

---

isomer,energy
C/C=C(F)/C=C(/C)N,0.0
CC/C(F)=C/C(C)=N,0.4
CC/C(F)=C\C(C)=N,1.3
C=C(N)/C=C(\F)CC,4.0
C=C(N)/C=C(/F)CC,5.8

---

isomer,energy
C[C@@H]1CC[C@](C)(S)[C@@H]1C,0.0
CC[C@@H](C)[C@@H](C)C(C)=S,12.0
CC[C@@H](C)[C@@H](C)[C@@H]1CS1,14.4
C=C(S)[C@H](C)[C@H](C)CC,16.3

---

isomer,energy
C=C(CS)C([SiH2]Cl)C(=O)S,0.0
C[C@]1([C@]([SiH3])(Cl)C(=O)S)CS1,36.4
C=C1CS[C@](O)(S)[C@@]1([SiH3])Cl,42.5
C[C@](Cl)(CS)[C@]1([SiH3])SC1=O,42.7
C=C(CS)C([SiH3])(Cl)C(=O)S,43.6
C=C(CS)C([SiH3])(Cl)C(O)=S,48.3
O[C@]1(S)C/C(=C/S)[C@@]1([SiH3])Cl,58.1

---

isomer,energy
CCC1(C)CNB(C)O1,0.0
CCC1(C)CNBCO1,46.4
COC1(C)CCBNC1,47.0
CC/C(C)=C\NBCO,54.6
C/C=C(/C)CNBCO,59.8
C=C(CC)CNBCO,61.8
C=NBCOC(C)CC,75.9

---

isomer,energy
OCNC1CCNC1,0.0
ONCC1CCNC1,29.3
C=NCC(C)CNO,40.2
C=NCCCCNO,41.0
ONCC1[CH-]C[NH2+]C1,100.7